[1,3] hydrogen shift: 14 computed examples (gas phase, no zero-point energy; closed-shell steps only)

(reaction energy, barrier; kcal/mol)
CC(N=O)S(C)(=O)=O → CC(N=O)=S(C)(=O)O: +32.1 ± 0.6, 56.3 ± 0.6
CC(=O)NC(C)N=O → CC(=O)N/C(C)=N/O: -17.4 ± 0.6, 66.9 ± 0.6
COCC(N=O)c1cccs1 → COC/C(=N/O)c1cccs1: -17.8 ± 0.8, 67.9 ± 0.8
CC(=O)CC(CNC(C)=O)N=O → CC(=O)NCC(/C=C(/C)O)N=O: +8.0 ± 0.8, 70.6 ± 0.8
CBC(C)=O → C/B=C(\C)O: +31.0 ± 0.3, 77.4 ± 2.0
COC(=O)CBC(C)=O → CO/C(O)=C/BC(C)=O: +13.6 ± 0.6, 53.8 ± 0.6
O=NC(CC(=O)O)c1ccncc1 → O=C(O)C/C(=N\O)c1ccncc1: -18.1 ± 0.9, 65.3 ± 0.9
CC(=O)NBC[SiH3] → C/C(O)=N/BC[SiH3]: +15.4 ± 0.5, 48.5 ± 0.5
C/N=N\C(=N)COC → C/N=N\C(N)=C/OC: +4.8 ± 0.6, 63.9 ± 0.6
Cc1ccc(CCN=O)cc1 → Cc1ccc(C/C=N/O)cc1: -15.6 ± 0.8, 61.2 ± 0.8
C=C=C(O)C(=N)O → C=C=C(O)C(N)=O: -11.2 ± 0.5, 35.6 ± 0.5
NCBCc1ccc(N)cc1 → N=C1C=CC(CBCN)=CC1: +28.9 ± 0.8, 82.7 ± 0.8
C#CBCS(C)=O → C#C/[BH-]=C\[S+](C)O: +6.7 ± 0.5, 35.0 ± 0.5
Cc1ccc(C(C)N=O)cc1 → C/C(=N/O)c1ccc(C)cc1: -17.0 ± 0.8, 65.8 ± 0.8